Computed reactions, easiest found (gas phase, electronic energies; products apart; closed-shell steps only; from a machine-learned potential)

C=C[C@@H](C=O)C[C@H](C=C)C(=C)C
→ C=C(C)C1=CC[C@H](C)[C@@H](C=O)C1: barrier 192 ± 2 kJ/mol, ΔE -125 ± 2 kJ/mol
→ C=CC1=CO[C@H](C)[C@H](C(=C)C)C1: barrier 192 ± 2 kJ/mol, ΔE -65 ± 2 kJ/mol
→ C=CC1=C(C)COCC(C=C)C1: barrier 224 ± 2 kJ/mol, ΔE -4 ± 2 kJ/mol
C=C[C@@H](CC)C[C@H](C=C)OC(F)(F)F
→ C=C=CCC(C=C)CC.OC(F)(F)F: barrier 316 ± 4 kJ/mol, ΔE 109 ± 4 kJ/mol
→ C=C/C=C/C(C=C)OC(F)(F)F.CC: barrier 336 ± 9 kJ/mol, ΔE 86 ± 4 kJ/mol
→ C=CC(=O)CC(C=C)CC.FC(F)F: barrier 550 ± 4 kJ/mol, ΔE 51 ± 4 kJ/mol
C=C[C@@H](CCO)C[C@H](C=C)C(F)(F)F
→ C=C[C@@H](C[C@@H]1CCO[C@H]1C)C(F)(F)F: barrier 229 ± 4 kJ/mol, ΔE -59 ± 4 kJ/mol
→ C=CC(C=C)CC(C=C)C(F)(F)F.O: barrier 310 ± 4 kJ/mol, ΔE 48 ± 4 kJ/mol
→ C=C[C@H]1C[C@H](CCO)[C@@H](F)CC1(F)F: barrier 444 ± 4 kJ/mol, ΔE -70 ± 4 kJ/mol
C=CCCC(C=C)OC(F)(F)F
→ CC1CC=C(OC(F)(F)F)CC1: barrier 227 ± 4 kJ/mol, ΔE -103 ± 4 kJ/mol
→ C=C=CCCC=C.OC(F)(F)F: barrier 297 ± 4 kJ/mol, ΔE 111 ± 4 kJ/mol
→ C=CCCC(=O)C=C.FC(F)F: barrier 540 ± 4 kJ/mol, ΔE 47 ± 4 kJ/mol